Calculated reactions, lowest barriers found (electronic energies, gas phase; products apart; closed-shell steps only; machine-learned potential)

reaction, barrier, reaction energy (kJ/mol)
CC1=C(F)C(N)=CCO1>>C=C/C(N)=C(/F)C(C)=O,74 ± 3,-23 ± 3
CC1=C(F)C(N)=CCO1>>CC1OC=CC(N)=C1F,203 ± 3,-5 ± 3
CC1=C(F)C(N)=CCO1>>C[C@]12OC=C[C@@]1(N)[C@@H]2F,221 ± 3,70 ± 3
CC1=C(F)C(N)=CCO1>>CC1=C(F)C(=N)CCO1,247 ± 3,-30 ± 3
CC(C)/C(F)=C/O>>CC(C)C=C=O.F,264 ± 2,23 ± 2
CC(C)/C(F)=C/O>>CC(C)=C=CO.F,275 ± 2,108 ± 2
NC1=C2[C@H](ON1)O[C@H]2[SiH3]>>N=C(N)[C@@H]1C(=O)O[C@H]1[SiH3],114 ± 9,-348 ± 3
C=C1N=C(C=O)CNC1=O>>C=C(C=O)/N=C(\C=N)C=O,383 ± 3,155 ± 3
C=C1N=C(C=O)CNC1=O>>C=NC(=O)C(=C)/N=C/C=O,501 ± 3,147 ± 3